Calculated reactions (electronic energies, gas phase; ±0.6 kcal/mol)

reaction, barrier (kcal/mol)
CO[C@H](F)[C@](O)([SiH3])P>>CO/C=C(/O)P.F[SiH3],25.8
CO[C@H](F)[C@](O)([SiH3])P>>COC(F)C([SiH3])=P.O,52.0
CO[C@H](F)[C@](O)([SiH3])P>>COC(F)C(=O)[SiH3].P,59.4
CO[C@H](F)[C@](O)([SiH3])P>>COC(F)C(=[SiH2])P.O,68.8
NC(C#CF)=C1CC1>>NC(=C=CF)C1=CC1,45.2
NC(C#CF)=C1CC1>>C=C1CC(F)=C=C1N,49.4
COC(C)C(=C=S)N(C)N>>COC(C)/C(=C\[S-])[N+](C)=N,33.2
COC(C)C(=C=S)N(C)N>>C/C=C(/C=S)N(C)N.C=O,53.8
COC(C)C(=C=S)N(C)N>>COC(C)/C(=N\N)C(C)=S,63.8
COC(C)C(=C=S)N(C)N>>C=CC(=C=S)N(C)N.CO,68.0
COC(C)C(=C=S)N(C)N>>C=NC(=C=S)C(C)OC.N,76.1